N#CC=C=O with 8 partners: lowest computed barriers found (gas phase, no zero-point energy; relative to separate molecules; ±0.7 kcal/mol)

barrier and reaction energy in kcal/mol
aniline → N#C/C=C(/[O-])[NH2+]c1ccccc1   -6.1   -7.6
acetic acid → CC(=O)O/C(O)=C\C#N   3.0   -12.6
formonitrile oxide → O=C=Cc1ncno1   11.5   -56.4
pyrrole → N#C/C=C1\O[C@@H]2C=C[C@H]1N2   13.6   +5.9
phosphaethene → O=C1C=C=NPC1   15.0   -14.9
phenol → N#C/C=C(\O)C1C=CC=CC1=O   15.8   -4.8
imidazole → N#C[C@@H]1C(=O)[C@H]2C=N[C@@H]1N2   27.9   -4.0
phosphine → N#CC(P)C=O   41.1   -21.8